Hydrogen transfer between molecules: 4 computed examples (gas phase, no zero-point energy; relative to the pair in contact; products in contact)

barrier, reaction energy in kcal/mol
CC(=O)C=O.CS(=O)[O-]>>C=C([O-])C=O.CS(=O)O  18 ± 1  +16 ± 1
C=[N+]([O-])[O-].COC(=O)/C=C/CF>>C=[N+]([O-])O.CO/C([O-])=C\C=C/F  20 ± 1  +15 ± 1
C=[N+]([O-])[O-].COC(=O)/C=C/CF>>CO/C([O-])=C\C=C/F.C[N+](=O)[O-]  21 ± 1  +1 ± 1
COO.O=[N+]=O>>C=[O+]O.O=NO  26 ± 2  -36 ± 2